Computed reactions and barriers (gas phase, electronic energies; relative to separate molecules; machine-learned potential, ±0.09 eV)

C[Si](N)(O)[N:1]=O.N#C[C:2]1=C2C1[PH:3]2>>C[Si](N)(O)[NH+:1]([O-])[C:2]1(C#N)C2=[P:3]C21
broken P3–H4; formed N1–C2, N1–H4
barrier 0.39 eV; ΔE -0.83 eV